Calculated reactions (gas phase, electronic energies; relative to separate molecules; closed-shell steps only; machine-learned potential)

Reactions of CC1=C(C#CBr)C(Cl)N1
  CC(=N)/C(C#CBr)=C/Cl   activation energy 1.13 ± 0.03 eV  (ring opening)
  CC1=NC=C1C#CBr.Cl   activation energy 2.00 ± 0.03 eV  (loss of hydrogen chloride)

* * *

Reactions of CC[C@]1(C)CCS[C@]1(Cl)Br
  C=C[C@@](C)(CC)[C@@](S)(Cl)Br   activation energy 3.78 ± 0.09 eV
  C/C=C(/C)CC[SH+][C-](Cl)Br   activation energy 3.89 ± 0.03 eV
  CC.CC1=CCSC1(Cl)Br   activation energy 4.90 ± 0.03 eV  (loss of ethane)

* * *

Reactions of C=C=NC#CC.C=CNC#CS
  C=CNC(=C=S)C(=C)NC#CC   activation energy 0.75 ± 0.04 eV  (addition)
  C=CNC(=C=S)/C(C)=N\C#CC   activation energy 0.75 ± 0.04 eV  (addition)
  C=C1N=C=C(C)CC1NC#CS   activation energy 1.07 ± 0.04 eV  ([4+2] cycloaddition)

* * *

Reactions of CC1=C(S)SC1.CCOCNS
  CCOCN(S)[C@]1(C)CS[C@H]1S   activation energy 2.58 ± 0.04 eV  (addition)

* * *

Reactions of C/C(C=O)=N/O.N=N/C(Br)=C/O
  C[C@]1(C=O)NN=C(Br)[C@H](O)N1O   activation energy 0.76 ± 0.04 eV  ([4+2] cycloaddition)
  C/C(=N/O)C(=O)C(O)/C(Br)=N\N   activation energy 1.20 ± 0.04 eV  (addition)
  C/C(=N/O)C(O)/N=N\C(Br)=C\O   activation energy 1.45 ± 0.04 eV  (addition)
  N/N=C(/Br)C(O)C/C(C=O)=N/O   activation energy 1.61 ± 0.04 eV  (addition)

* * *

Reactions of CCN(C)C(C)(N)[SiH3]
  CC[NH+](C)C(C)(N)[SiH2-]   activation energy 2.11 ± 0.03 eV  ([1,3] hydrogen shift)
  CC(=N)[SiH3].CCNC   activation energy 2.26 ± 0.02 eV
  C=C([SiH3])N(C)CC.N   activation energy 3.23 ± 0.02 eV  (loss of ammonia)
  C.CCN(C)C(=N)[SiH3]   activation energy 3.32 ± 0.09 eV  (loss of methane)

* * *

Reactions of COC1(Cl)CNCN1
  COC1=NCNC1.Cl   activation energy 0.62 ± 0.02 eV  (loss of hydrogen chloride)
  COC1=CNCN1.Cl   activation energy 1.17 ± 0.03 eV  (loss of hydrogen chloride)
  C=NC(Cl)(CN)OC   activation energy 2.59 ± 0.02 eV
  CO.ClC1=NCNC1   activation energy 2.62 ± 0.02 eV  (loss of methanol)

* * *

Reactions of N#CSN1CS1.N=CC1CO1
  N=C(/N=C/C1CO1)SN1CS1   activation energy 2.07 ± 0.03 eV  (addition)
  N=C(/N=C\C1CO1)SN1CS1   activation energy 2.13 ± 0.03 eV  (addition)

* * *

Reactions of CC/C(N)=C(/C)NC
  C/C=C(\[NH3+])[C-](C)NC   activation energy 3.30 ± 0.02 eV  ([1,3] hydrogen shift)
  C/N=C(\C)[C]N.CC   activation energy 3.78 ± 0.03 eV  (loss of ethane)
  C.CCC(N)=C=NC   activation energy 4.34 ± 0.09 eV  (loss of methane)
  CC.CNC(C)=C=N   activation energy 4.83 ± 0.02 eV  (loss of ethane)

* * *

Reactions of CS[C@]12C[C@H]1CN2O
  C=CC/C(=N/O)SC   activation energy 1.95 ± 0.09 eV
  C/[S+]=C1\CC1C[N-]O   activation energy 2.15 ± 0.09 eV  (ring opening)
  CS[C@@H]1C[C@H]1CN=O   activation energy 2.32 ± 0.09 eV
  CS[C@]1(N=O)C[C@H]1C   activation energy 4.27 ± 0.02 eV

* * *

Reactions of C=C(F)SC(C)O
  CC(F)=S.CC=O   activation energy 1.29 ± 0.02 eV  (loss of acetaldehyde)
  C=CO.CC(F)=S   activation energy 1.82 ± 0.02 eV
  C=C(F)S.CC=O   activation energy 1.91 ± 0.02 eV  (loss of acetaldehyde)
  C=C(F)S.C=CO   activation energy 2.49 ± 0.02 eV

* * *

Reactions of CCN(O)/C=N\C(=O)C#N
  CC/[N+]([O-])=C/N=C(/O)C#N   activation energy 1.41 ± 0.03 eV  ([1,6] hydrogen shift)
  CCO/C(C#N)=N\C=N\O   activation energy 2.90 ± 0.03 eV  ([1,5] shift of a group)
  C/C=N/C=N\C(=O)C#N.O   activation energy 3.30 ± 0.03 eV  (loss of water)
  CCN=C=NC(=O)C#N.O   activation energy 3.73 ± 0.03 eV  (loss of water)